Calculated reactions, lowest barriers found (electronic energies, gas phase; products apart; from a machine-learned potential, ±2 kJ/mol)

Start: C=C(Br)C(S)[SiH2]OC

| product | barrier (kJ/mol) | reaction energy (kJ/mol) | kind |
|---|---|---|---|
| CO[SiH2]C/C(Br)=C\S | 175 | -9 | [1,3] shift of a group |
| CO[SiH2]S/C=C(\C)Br | 185 | -73 |  |
| C=C(S)C(Br)[SiH2]OC | 205 | -8 |  |
| CO[SiH2][C@H]1S[C@@]1(C)Br | 232 | -18 |  |
| C=C(Br)C[SiH](S)OC | 262 | -123 |  |
| Br.C=C=C(S)[SiH2]OC | 265 | 108 | loss of hydrogen bromide |